Isomers, calculated energies in kcal/mol (electronic energies, gas phase; best shapes found; machine-learned potential, ±0.6 kcal/mol)

BNCCN  0
[BH3-]/[NH+]=C\CN  31
[BH3-]N[C]C[NH3+]  85

---

C=CCC1=NCCO1  0
C=CCC(=O)/N=C\C  1
C[C@@H]1C[C@@]12N=CCO2  15
C=CCC(=O)N1CC1  16
C=CC=C=NCCO  27
C1CN2C[C@@H]3C[C@@]32O1  42
C=CCC#[N+][CH-]CO  51

---

CC1CC=N/C1=C/S  0
CCC1C=NC=CS1  2
C[C@@H]1CC=N[C@@H]1C=S  6
C/C=C/C=N\C=C/S  17

---

COCC(N)OB(C)C  0
CBOC(C)(N)COC  5
COCC(=[NH2+])O[BH-](C)C  20

---

CC1C=CNC(=O)N(C)O1  0
C#CC(C)ON(C)C(N)=O  30
C#CC(C)ON(C)C(=N)O  49

---

C[Si](N)(O)CC=N  0
C[SiH](N)CC(N)=O  16
C=CNO[SiH](C)N  59
C[SiH](N)/C=C\NO  81
C[Si@@H](N)C[C@@H]1NO1  88

---

C=C(C)CNP=O  0
C=C1CNP(O)C1  3
C=C(C)C/N=P/O  17
C=C1C[NH2+]P([O-])C1  18

---

CC(C)C1=NCCO1  0
C/C=N\C(=O)C(C)C  1
CC(C)=C1NCCO1  14
CC(C)=C=NCCO  31
CC(C)C1=[NH+][CH-]CO1  52

---

COC(=O)/N=C\CC(F)CF  0
COC(=O)C(F)(CF)CC=N  2
CO[C@@]1(O)N=CC[C@]1(F)CF  6

---

CN(CN)C1N=CC(F)=C1N  0
CN1CN[C@@H]2N[C@H]1C(=N)[C@H]2F  2
CN(CN)C1NC=C(F)C1=N  6
CN(CN)C(C#N)N/C=C/F  15
C[NH+](CN)C1N=CC(F)=C1[NH-]  26
CN(CN)[C@@H]1C(=N)[C@]2(F)CN12  38